[1,2] hydrogen shift: 12 computed examples (gas phase, no zero-point energy; closed-shell steps only; from a machine-learned potential)

(barrier; kcal/mol)
- CC1=C(C)C2=C(NN2)O1 → CC1=C(C)[C-]2[NH+]=NC2O1: 42.3 ± 0.6
- CC(/C=C(/CN)C[SiH3])=N\S → CC(/C=C(/CN)C[SiH3])=[NH+]\[S-]: 47.1 ± 0.7
- CC(S)C=S → CC(=[SH+])C[S-]: 45.0 ± 0.3
- CC/C(C)=C(F)/C(C)=N\C → C=[NH+][C-](C)/C(F)=C(\C)CC: 70.3 ± 0.7
- CC[SiH](C)N1NP1 → CC[SiH](C)N1[NH2+][P-]1: 49.6 ± 0.5
- N=c1ocno1 → N=c1o[c-][nH+]o1: 69.5 ± 0.4
- N/C(S)=C\CCNO → N/C(S)=C\CC[NH2+][O-]: 49.8 ± 0.6
- C/[O+]=C/CCl → COC[CH+]Cl: 34.6 ± 0.3
- CCC1(CC)N=NCN1 → CCC1(CC)[N-]NC=[NH+]1: 62.3 ± 0.6
- CC1=CC(CO)C#[N+][N-]1 → CC1=NN=C=C(CO)C1: 37.4 ± 2.1
- CC1=CC(CO)C#[N+][N-]1 → Cc1cc(CO)cnn1: 24.0 ± 2.1
- CC#CN(C)P → C=C[C]N(C)P: 70.6 ± 0.4